Calculated relative energies of isomers, kJ/mol (gas phase, electronic energies; best shapes found; ±2 kJ/mol)

C=C=C1CNC=N1  0
C#CC1=NCNC1  34
C#CC(C=N)N=C  111

O=C(Cl)N1NCCC1CO  0
N=CCC(CO)/N=C(/O)Cl  12
N=CCC(CO)/N=C(\O)Cl  19
O=C(Cl)NNCC/C=C/O  44
O=C(Cl)N1[NH2+]CC[C-]1CO  315

C[Si@H]1NC[C@@H](Br)[C@H]1O  0
C[Si@H]1NCO[C@@H]1CBr  41
C=N[Si@H](C)[C@H](O)CBr  75

O=C1O[C@H]2CO[C@@H]1S2  0
[O-]/C(O)=C1/OCC=[S+]1  129
C=COC1(O)SC1=O  142
[O-]C1=C=[S+]C(CO)O1  186
OC1=C2OCC(O1)S2  276
O=CCOC1=C(O)S1  314